Loss of isocyanic acid, calculated (gas phase, no zero-point energy; products apart; closed-shell steps only; machine-learned potential, ±0.6 kcal/mol)

reaction energy in kcal/mol
CC[C@H](C(N)=O)[C@H](C)[C@@H](C)F | CCC[C@H](C)[C@@H](C)F.N=C=O | 16.6
N#COCC(N)F | C=C(N)F.N=C=O | -9.6
CC(=C=CN(C)C)C(N)=O | CC=C=CN(C)C.N=C=O | 21.4
N#COC1(Cl)CCC1 | ClC1=CCC1.N=C=O | -3.6